Addition, calculated (gas phase, no zero-point energy; relative to separate molecules; closed-shell steps only)

(barrier, reaction energy; kcal/mol)
C#CCc1ccco1.O=[O+][O-] | C#C/C=C1/C=CC(OOO)O1 | 13.8 ± 1.0 | -41.3 ± 0.6
NC(=O)C=O.O=[O+][O-] | NC(=O)C(=O)OOO | 21.4 ± 2.1 | -59.9 ± 0.6
C=CC=C.CC(=O)Cc1ccco1 | C/C=C/CC1C=C/C(=C\C(C)=O)O1 | 28.9 ± 0.5 | -18.0 ± 0.5
CC(C)C=O.F | CC(C)C(O)F | 32.9 ± 0.4 | -11.5 ± 0.4
Br.Clc1ccc(-c2ccco2)cc1 | Clc1ccc([C@H]2OC=C[C@@H]2Br)cc1 | 33.2 ± 0.9 | 1.0 ± 0.9
C=CC=O.CO | C=CC(O)OC | 34.3 ± 0.3 | -11.0 ± 0.2
C=O.F | OCF | 35.1 ± 0.2 | -11.0 ± 0.2
F.NC(=O)c1ccco1 | N/C(O)=C1\OC=CC1F | 35.8 ± 0.7 | 28.5 ± 0.6
C#CCc1ccco1.Cl | C#CCC1=CCC(Cl)O1 | 38.1 ± 0.6 | -3.6 ± 0.6
CC(=O)Oc1ccco1.O=CO | CC(=O)O[C@H]1OC=C[C@@H]1OC=O | 39.7 ± 0.5 | -4.1 ± 0.5
CC(=O)O.ClCc1ccco1 | CC(=O)OC1C=C(CCl)OC1 | 40.6 ± 0.8 | 1.3 ± 0.8
C=CO.Nc1ccc(C=O)cc1 | NC1=CC=C(C=O)C(CC=O)C1 | 41.4 ± 0.8 | -4.8 ± 0.8
C1=CCC=C1.COCC=O | CO[C@H](C=O)[C@H]1C=CCC1 | 43.5 ± 2.0 | -21.8 ± 0.4
C=CC(=C)C.O=CCCO | C=C=C(C)CC(O)CCO | 44.7 ± 0.4 | -1.9 ± 0.4
Br.COc1ccc(C=O)cc1 | COC1=CCC(Br)(C=O)C=C1 | 45.0 ± 0.9 | 16.3 ± 0.8
O=COO.c1coc(C2CC2)c1 | OO[C@H](O)[C@H]1C=COC1=C1CC1 | 48.8 ± 0.5 | 23.6 ± 0.5
C=CO.CCc1ccco1 | CCC1(/C=C\O)C=CCO1 | 49.9 ± 0.5 | -6.8 ± 0.4
C=O.c1c[nH]cn1 | O=CC1C=NCN1 | 50.1 ± 0.5 | -0.8 ± 0.5
BO.c1coc(-c2ccco2)c1 | BOC1(c2ccco2)CC=CO1 | 51.9 ± 0.8 | 3.3 ± 0.8
COCc1ccco1.c1ccoc1 | COC[C@H]1C=C[C@H](c2ccco2)O1 | 52.4 ± 0.6 | -5.8 ± 0.5
F.NCc1ccco1 | NC[C@H]1C=C[C@H](F)O1 | 52.6 ± 0.6 | 0.0 ± 0.6
CNC.O=CCF | C[NH+](C)C(O)[CH-]F | 53.4 ± 0.5 | 42.4 ± 0.5
FC(F)c1ccco1.P | FC(F)C1(P)CC=CO1 | 54.2 ± 0.6 | -7.7 ± 0.6
C1=CCC=C1.O=CC1CC1 | O=CC1(C2C=CCC2)CC1 | 54.5 ± 0.4 | -21.4 ± 0.4
C=CN(C)C.NC=O | CN(C)/C=C/C(N)O | 65.9 ± 0.6 | -0.8 ± 0.6